Lowest calculated barriers found (gas phase, electronic energies; products apart; from a machine-learned potential)

Reactant: CC[C@]1(N=O)O[C@@H]1C
Product: CC=O.CCC#[N+][O-]
Barrier: 120 ± 2 kJ/mol
Reaction energy: -9 ± 2 kJ/mol

Reactant: CC[C@]1(N=O)O[C@@H]1C
Product: CCC1=[N+]([O-])C(C)O1
Barrier: 142 ± 3 kJ/mol
Reaction energy: -27 ± 2 kJ/mol

Reactant: CC[C@]1(N=O)O[C@@H]1C
Product: C=CC(O)(CC)N=O
Barrier: 268 ± 2 kJ/mol
Reaction energy: -49 ± 2 kJ/mol

Reactant: CC[C@]1(N=O)O[C@@H]1C
Product: C/C=C(\N=O)C(C)O
Barrier: 284 ± 9 kJ/mol
Reaction energy: -49 ± 2 kJ/mol